Loss of hydrogen bromide, calculated (gas phase, electronic energies; products apart; closed-shell steps only; from a machine-learned potential, ±0.6 kcal/mol)

barrier, reaction energy in kcal/mol
CCC(Br)(Br)C(=O)C(C)NC>>Br.C/C=C(/Br)C(=O)C(C)NC  54.4  17.6
C=NB1CCC1(C)Br>>Br.C=NB1CCC1=C  43.9  36.5
C[C@@H](Br)[C@@H]1OCCP1C>>Br.C=CC1OCCP1C  55.2  23.2
C=C(N)C(C)(Br)COC>>Br.C=C(N)/C(C)=C/OC  40.2  15.8
CCC(Br)(CF)C(C)C>>Br.CCC(CF)=C(C)C  48.5  20.2
CO[C@@H](C)[C@H](Br)P(C)O>>Br.CO/C(C)=C\P(C)O  54.1  18.3
C=NB1CCC1(C)Br>>Br.C=NB1CC=C1C  40.5  32.2
C=C(N)C(C)(Br)COC>>Br.C=C(N)C(=C)COC  41.0  21.2
SC(Br)N1CC1>>Br.S=CN1CC1  21.2  17.6
O=P(O)(O)CBr>>Br.O=P1(O)CO1  76.9  49.9
CCC(Br)(CF)C(C)C>>Br.CC/C(=C\F)C(C)C  50.8  20.2
CCN(CN)C(=O)Br>>Br.CCN1CNC1=O  30.7  20.1